Lowest calculated barriers found (electronic energies, gas phase; products apart)

Start: NCOCOC=O
- O=CNCOCO: energy change -6.5 ± 0.5 kcal/mol, activation energy 48.9 ± 0.5 kcal/mol
- C=N.O=COCO: energy change 16.3 ± 0.5 kcal/mol, activation energy 49.8 ± 0.5 kcal/mol
- NCOCO.[C-]#[O+]: energy change 9.7 ± 0.5 kcal/mol, activation energy 70.4 ± 0.5 kcal/mol  (loss of carbon monoxide)

Start: FC1=CNC(F)(Cl)N1
- Cl.Fc1c[nH]c(F)n1: energy change -6.4 ± 0.6 kcal/mol, activation energy 14.7 ± 0.6 kcal/mol  (loss of hydrogen chloride)
- Cl.Fc1cnc(F)[nH]1: energy change -1.9 ± 0.6 kcal/mol, activation energy 15.8 ± 0.6 kcal/mol  (loss of hydrogen chloride)
- F.Fc1c[nH]c(Cl)n1: energy change -10.3 ± 0.6 kcal/mol, activation energy 29.6 ± 0.6 kcal/mol  (loss of hydrogen fluoride)
- F.Fc1cnc(Cl)[nH]1: energy change -5.8 ± 0.6 kcal/mol, activation energy 31.8 ± 0.6 kcal/mol  (loss of hydrogen fluoride)
- N=C(F)N/C=C(/F)Cl: energy change -0.4 ± 0.6 kcal/mol, activation energy 50.5 ± 0.6 kcal/mol

Start: CSCC(C)=C(C)C
- C=C(C)C(C)C.C=S: energy change 27.2 ± 0.6 kcal/mol, activation energy 42.4 ± 0.6 kcal/mol
- C=C(C)C(C)(C)SC: energy change -0.6 ± 0.6 kcal/mol, activation energy 59.1 ± 2.1 kcal/mol  ([1,3] shift of a group)
- CC1CSCC1(C)C: energy change -19.2 ± 0.6 kcal/mol, activation energy 90.0 ± 0.6 kcal/mol

Start: CCC(=O)C(=S)SC
- C=[S+]/C([S-])=C(\O)CC: energy change 52.1 ± 2.1 kcal/mol, activation energy 53.6 ± 2.1 kcal/mol  ([1,5] hydrogen shift)
- C/C=C(/[O-])C(=[SH+])SC: energy change 49.9 ± 2.1 kcal/mol, activation energy 57.7 ± 0.6 kcal/mol  ([1,4] hydrogen shift)
- C=C.CSC(S)=C=O: energy change 41.8 ± 0.6 kcal/mol, activation energy 63.9 ± 0.6 kcal/mol  (loss of ethylene)
- CCC1(SC)SC1=O: energy change 11.6 ± 0.6 kcal/mol, activation energy 64.7 ± 0.6 kcal/mol
- C=S.CCC(=O)C=S: energy change 39.1 ± 0.6 kcal/mol, activation energy 78.6 ± 2.1 kcal/mol
- C/C=C(\O)C(=S)SC: energy change 10.9 ± 0.6 kcal/mol, activation energy 78.7 ± 0.6 kcal/mol  ([1,3] hydrogen shift)